Isomers by computed energy, kJ/mol (gas phase, electronic energies; best shapes found; ±3 kJ/mol)

CC12CC(=O)P(CO1)C2 < C=C1CC(=O)P(CO)C1 < C=C1CC(=O)P(=C)(O)C1 < C=C1C=C(O)P(CO)C1 < C=C(C)CC(=O)/P=C/O < C=C1CO/C(=P/CO)C1
0, 48, 71, 72, 114, 152